Computed reactions and their energies (electronic energies, gas phase; products apart; closed-shell steps only; ±0.7 kcal/mol)

From CSCCSN(C)C(N)=O

| product | reaction energy (kcal/mol) | kind |
|---|---|---|
| CSCCSN(C)C(=N)O | 18.0 | [1,3] hydrogen shift |
| CSCCS[NH+](C)C(=N)[O-] | 34.8 | [1,3] hydrogen shift |
| C/N=C(/N)O.CSCC=S | 30.8 |  |
| C=CSC.CN(S)C(N)=O | 25.1 |  |

From CC(=O)Cc1nccc(B(O)O)n1

| product | reaction energy (kcal/mol) | kind |
|---|---|---|
| C=C(O)Cc1nccc(B(O)O)n1 | 8.4 | [1,3] hydrogen shift |

From CC1CC(C)(C)NS1

| product | reaction energy (kcal/mol) | kind |
|---|---|---|
| C=CC.CC(C)=[NH+][S-] | 36.8 | retro-[3+2] cycloaddition |
| CC1(C)CCCSN1 | 1.9 |  |
| C.CC1=NSC(C)C1 | 7.6 | loss of methane |

From C[C@@H]1C[C@@](Cl)(CF)CC1=O

| product | reaction energy (kcal/mol) | kind |
|---|---|---|
| CC1C=C(CF)CC1=O.Cl | 18.3 | loss of hydrogen chloride |
| C[C@@H]1C[C@](F)(CCl)CC1=O | -2.5 |  |
| CC1C/C(=C/F)CC1=O.Cl | 19.3 | loss of hydrogen chloride |
| C[C@H]1C(=O)C[C@@H](CF)[C@H]1Cl | 0.3 |  |
| C[C@@H]1C[C@@](Cl)(CF)C=C1O | 8.7 | [1,3] hydrogen shift |
| C=CCC(Cl)(CF)CC=O | 26.1 |  |
| CC(=C=O)CC(C)(Cl)CF | 21.5 |  |
| CCCC(Cl)(C=C=O)CF | 24.6 |  |

From CC[C@@H]1N[Si@@H](C)NN1C=S

| product | reaction energy (kcal/mol) | kind |
|---|---|---|
| CC[C@@H]1N[Si@@H](C)[NH2+]N1[C-]=S | 66.3 | [1,3] hydrogen shift |

From C=NC1(C)COC1(C)C

| product | reaction energy (kcal/mol) | kind |
|---|---|---|
| C=C(C)OC/C(C)=N\C | -2.5 |  |
| C=NC(C)=C(C)C.C=O | 12.7 | retro-[2+2] cycloaddition |
| C=NC(C)(CO)C(=C)C | -2.1 |  |

From CCO[C@@H](C)[C@@H](N)O

| product | reaction energy (kcal/mol) | kind |
|---|---|---|
| CCOC(C)C=O.N | 13.1 | loss of ammonia |
| CCOC(C)C=N.O | 14.1 | loss of water |
| CCO/C(C)=C\N.O | 14.2 | loss of water |
| C=C.C[C@H](O)[C@@H](N)O | 16.8 | loss of ethylene |
| C[C@@H]1OCC[C@@H]1N.O | 2.3 | loss of water |
| CCOCC.NC=O | 2.6 |  |

From CCC1=CCC(C)=C(C)S1

| product | reaction energy (kcal/mol) | kind |
|---|---|---|
| C#CCC.C=C(C)C(C)=S | 54.2 | retro-[4+2] cycloaddition |
| C=CC(=S)CC.CC#CC | 52.6 | retro-[4+2] cycloaddition |
| C=C=C(C)C/C=C(\S)CC | 35.2 |  |
| CC=C=CC/C(C)=C(/C)S | 34.6 |  |